Substituent effects on [R]CC(=O)Cl with bromide (loss of chloride), computed (electronic energies, gas phase; relative to the pair in contact; products in contact; lowest routes found; machine-learned potential, ±0.02 eV)

R = methylsulfinyl: CS(=O)CC(=O)Cl.[Br-] → CS(=O)CBr.[C-]#[O+].[Cl-]

| R | barrier relative to R = H (eV) | reaction energy (eV) |
|---|---|---|
| ethyl | -0.11 | +0.62 |
| 4-chlorophenyl | -0.10 | +0.61 |
| formyl | -0.08 | +0.72 |
| vinyl | -0.07 | +0.70 |
| 4-(trifluoromethyl)phenyl | -0.03 | +0.68 |
| H | 0.00 | +0.79 |
| propynyl | +0.02 | +0.74 |
| fluoro | +0.03 | +0.60 |
| ethynyl | +0.04 | +0.73 |
| cyano | +0.07 | +0.73 |
| oxiranyl | +0.12 | +0.81 |
| 2-oxopropyl | +0.13 | +0.66 |
| mercapto | +0.17 | +0.68 |
| carboxymethyl | +0.25 | +0.71 |
| dimethylphosphino | +0.28 | +0.77 |
| methylsulfinyl | +0.35 | +0.88 |
(R = H: 1.88 eV)